Calculated reaction path (gas phase, no zero-point energy; ±0.6 kcal/mol)

N[Si](N)(O)C#CO → N[Si](N)([OH2+])C#C[O-] ([1,5] hydrogen shift)

13
reactant, positions in Å
N -0.07 -1.62 -1.02
Si -0.39 -0.04 -0.51
N -2.04 -0.04 -0.09
O -0.19 1.19 -1.58
C 0.83 0.34 0.77
C 1.65 0.58 1.64
O 2.50 0.79 2.60
H -0.69 -2.13 -1.63
H 0.86 -2.00 -1.03
H -2.40 -0.78 0.50
H -2.50 0.83 0.11
H -0.80 1.21 -2.32
H 2.98 1.62 2.43

13
transition state, 28 kcal/mol above the reactant
N 0.06 -1.39 -1.20
Si -0.25 -0.33 0.08
N -1.90 0.09 0.00
O 0.44 1.26 -0.36
C 0.59 -0.75 1.58
C 1.37 0.22 1.65
O 2.01 1.28 1.45
H -0.56 -1.50 -1.98
H 0.74 -2.12 -1.12
H -2.58 -0.62 0.23
H -2.18 0.98 0.40
H 0.70 1.35 -1.28
H 1.32 1.49 0.41

13
product, +22 kcal/mol relative to the reactant
N -0.02 -1.36 -1.16
Si -0.30 -0.37 0.20
N -1.94 -0.01 0.21
O 0.49 1.22 -0.65
C 0.59 -0.49 1.67
C 1.46 0.44 1.73
O 2.27 1.33 1.73
H -0.79 -1.85 -1.57
H 0.79 -1.96 -1.13
H -2.52 0.07 -0.60
H -2.36 0.40 1.03
H 0.88 0.95 -1.50
H 1.19 1.59 -0.09

Bond lengths, start to saddle to product (Å; atoms in order): O7–H13 0.96, 1.27, 2.13; O4–H13 5.13, 1.19, 0.98


C/C(=C\N)P(C)C(C)C=N → C=C1[C@H](N)[C@H](N)[C@@H](C)P1C

25
reactant, positions in Å
C 1.37 -0.63 1.13
C 0.73 -0.89 -0.21
C 1.49 -1.23 -1.26
N 2.88 -1.27 -1.25
P -1.05 -0.80 -0.55
C -1.78 -1.39 1.02
C -1.44 1.03 -0.42
C -0.99 1.72 -1.70
C -0.84 1.67 0.78
N -1.50 1.85 1.86
H 2.03 0.24 1.09
H 1.98 -1.48 1.44
H 0.64 -0.45 1.91
H 1.04 -1.45 -2.22
H 3.31 -1.87 -1.94
H 3.32 -1.32 -0.35
H -1.45 -2.42 1.20
H -1.53 -0.77 1.88
H -2.87 -1.40 0.92
H -2.53 1.06 -0.31
H -1.45 1.26 -2.57
H -1.26 2.78 -1.69
H 0.09 1.65 -1.82
H 0.21 1.95 0.68
H -0.91 2.28 2.56

25
transition state, 44 kcal/mol above the reactant
C 1.00 -1.15 1.46
C 0.78 -1.03 0.07
C 1.55 -0.18 -0.70
N 2.77 0.37 -0.26
P -0.91 -1.22 -0.64
C -1.90 -1.76 0.80
C -1.24 0.64 -0.58
C -1.52 1.19 -1.98
C -0.03 1.30 0.03
N 0.10 1.32 1.35
H 2.01 -1.08 1.83
H 0.38 -1.83 2.02
H 0.40 0.18 1.70
H 1.34 -0.06 -1.76
H 3.43 0.51 -1.00
H 3.19 -0.16 0.49
H -1.66 -2.80 1.05
H -1.77 -1.13 1.68
H -2.95 -1.73 0.50
H -2.10 0.81 0.07
H -2.39 0.70 -2.42
H -1.72 2.27 -1.94
H -0.67 1.03 -2.64
H 0.52 2.03 -0.56
H 0.89 1.90 1.62

25
product, -5 kcal/mol relative to the reactant
C 1.42 -1.98 0.70
C 0.72 -1.08 0.01
C 1.24 0.28 -0.41
N 2.49 0.74 0.18
P -1.01 -1.24 -0.53
C -1.86 -1.56 1.08
C -1.18 0.61 -0.70
C -1.38 1.00 -2.16
C 0.08 1.25 -0.11
N -0.08 1.52 1.32
H 2.45 -1.80 0.99
H 1.00 -2.94 0.99
H -0.06 0.66 1.85
H 1.39 0.27 -1.49
H 3.27 0.23 -0.21
H 2.49 0.57 1.18
H -1.60 -2.57 1.41
H -1.59 -0.85 1.86
H -2.93 -1.53 0.92
H -2.04 0.94 -0.11
H -2.27 0.52 -2.58
H -1.50 2.08 -2.26
H -0.53 0.69 -2.77
H 0.28 2.21 -0.59
H 0.69 2.09 1.65

Bond lengths, start to saddle to product (Å; atoms in order): C1–H13 1.09, 1.48, 3.24; C3–C9 4.25, 2.29, 1.54; N10–H13 3.15, 1.23, 1.01